Lowest calculated barriers found (gas phase, no zero-point energy; ±0.5 kcal/mol)

reactant: C[N+](=O)C=[B-](O)O
product: [CH]N(C)OB(O)O
barrier: 25.4 kcal/mol
reaction energy: 14.4 kcal/mol

reactant: C[N+](=O)C=[B-](O)O
product: C=[N+](O)C=[B-](O)O
barrier: 58.7 kcal/mol
reaction energy: 35.7 kcal/mol